Calculated reactions (gas phase, electronic energies; closed-shell steps only)

reactant: CO/[CH:1]=C(\C)[CH2:2][O:3][CH2:4]F
product: CO[CH2:1]C(C)=[CH2:2].F[CH:4]=[O:3]
bonds: broken C2–O3, C4–H5; formed C1–H5
barrier: 43.3 ± 0.6 kcal/mol

---

reactant: C[C@@H:1]1[NH:2][NH:3][C@:4]1(C)C#CF
product: C[C:4](C#CF)=[NH:3].C[CH:1]=[NH:2]
bonds: broken C1–C4, N2–N3
barrier: 56.6 ± 2.1 kcal/mol

---

reactant: C/[N:1]=C/[N:2](N)[CH:3]=[NH:4]
product: C[NH:1]/C=[N:2]/N.[CH:3]#[N:4]
bonds: broken N2–C3, N4–H5; formed N1–H5
barrier: 32.8 ± 0.5 kcal/mol

reactant: N=C[N:2](/C=N/[CH3:1])[NH2:3]
product: N=C/[N:2]=C\N=[CH2:1].[NH3:3]
bonds: broken C1–H4, N2–N3; formed N3–H4
barrier: 100.6 ± 0.5 kcal/mol